Isomers by computed energy, kcal/mol (gas phase, no zero-point energy; best shapes found; from a machine-learned potential, ±0.8 kcal/mol)

| isomer | energy |
|---|---|
| C=CCOC(=O)CNC(C)=O | 0.0 |
| C=C(COC(=O)CN)C(C)=O | 11.6 |
| CC(=O)C1=CC(O)(CN)OC1 | 13.5 |
| CC1(COC(=O)CN)CC1=O | 36.1 |
| CC1=C2COC(CN)(OC2)O1 | 74.4 |